Computed reactions, easiest found (electronic energies, gas phase; relative to the pair in contact; products in contact; closed-shell steps only)

O=C(O)CC1CCC1.[Cl-]

| product | barrier (kcal/mol) | reaction energy (kcal/mol) | kind |
|---|---|---|---|
| CC1CCC1.O=C=O.[Cl-] | 58.1 ± 0.6 | +5.6 ± 0.6 | loss of carbon dioxide |
| [O-][C@]1(O)CCC[C@H](Cl)C1 | 78.4 ± 0.6 | +30.1 ± 0.6 |  |
| ClCC1CCC1.O=[C-]O | 83.8 ± 0.6 | +74.9 ± 0.7 | substitution at carbon |
| O=C(O)C[CH-]CCCCl | 92.7 ± 2.2 | +69.8 ± 0.7 |  |
| C=C([O-])O.ClC1CCC1 | 101.9 ± 0.6 | +57.7 ± 0.6 | substitution at carbon |